Computed reactions, easiest found (gas phase, electronic energies; reactants and products apart; closed-shell steps only; ±3 kJ/mol)

Start: CN(C)C.N#CC(F)(F)F
- CN(C)CC(=N)C(F)(F)F: barrier 243 kJ/mol   ΔE = -86 kJ/mol  (addition)
- CC(F)(F)F.CN(C)C#N: barrier 436 kJ/mol   ΔE = -91 kJ/mol